Calculated relative energies of isomers, kJ/mol (gas phase, electronic energies; best shapes found; ±3 kJ/mol)

CC1C=NCCN1C  0
C=NCCN/C=C/C  58
C/C=C/NC/C=N\C  67
CC1C=N[CH-]C[NH+]1C  218

CC1OP1C(=O)C(=N)N  0
N=C(N)[C@@]1(O)C[C@@H]2OP21  20
N=C(N)C1(O)CC=[O+][P-]1  88

CC(C)SSC(=N)C#N  0
CC(C)SNC(=S)C#N  33
CC(C)SC1(C#N)NS1  114
CC(C)SC12SN1C2=N  266

C[C@@]1(F)CCSC[C@@]1(O)Cl  0
C[C@@]1(F)CCS[C@]1(Cl)CO  24
CC(F)CCSCC(=O)Cl  35
CSCCC(C)(F)C(=O)Cl  38
C=C[C@@](C)(F)[C@](O)(Cl)CS  102

C=C=C(C=O)N(C)C  0
C#C/C(=C/O)N(C)C  25
C=C1OC=C1N(C)C  62

CC1=C(CO)CC(=N)C1C  0
C/C(CO)=C(/C)C(C)C#N  26
CC1=C(CO)[C@@H]2N[C@@H]2[C@H]1C  82